Computed reactions and their energies (gas phase, no zero-point energy; reactants and products apart; closed-shell steps only; from a machine-learned potential, ±0.04 eV)

From CC#CSCN.CC1=CC=NC1
- C/C=C(\SCN)C1C=C(C)C=N1: ΔE = -1.47 eV  (addition)
- C/C=C(\SCN)C1C=NC=C1C: ΔE = -1.30 eV  (addition)
- CC#CSCNC1(C)CC=NC1: ΔE = -0.38 eV  (addition)
- CC#CSCN[C@@H]1C=NC[C@H]1C: ΔE = -0.46 eV  (addition)

From CC(=O)C12CN1S2
- C=NC(=S)C(C)=O: ΔE = -1.34 eV
- CC(=O)C1(S)C=N1: ΔE = -0.49 eV

From CNC(Cl)SN.O=CCP1SS1
- C[NH+](C(Cl)SN)P(CC=O)S[S-]: ΔE = 0.23 eV
- CN([C@@H](O)CP1SS1)[C@@H](Cl)SN: ΔE = -0.59 eV  (addition)

From C/C=C(\O)C(Cl)=C=C=O
- C=C/C(O)=C(/Cl)C=C=O: ΔE = -0.37 eV  ([1,5] hydrogen shift)
- CC=C=O.O=C=C=CCl: ΔE = 1.24 eV